Calculated barriers (gas phase, no zero-point energy)

reaction, barrier (kcal/mol)
C=C(C)C(N)OCCC>>CC(C)=CN.CCC=O  42.4 ± 0.6
C=C(C)C(N)OCCC>>C=C(C)C=N.CCCO  58.4 ± 0.6
C=C(C)C(N)OCCC>>CCCOC1NC1(C)C  72.6 ± 0.6
C=C(C)C(N)OCCC>>C=C(CCCC)C(N)O  103.7 ± 2.1
C=C(C)C(N)OCCC>>C=CC.CCCOC=N  104.8 ± 0.6